Calculated start, saddle point and product (gas phase, no zero-point energy; from a machine-learned potential, ±4 kJ/mol)

C=CC(S)O/C=C/c1ccncc1 → O=CC(C/C=C/S)c1ccncc1 ([3,3] sigmatropic shift)

24
reactant, positions in Å
C -1.111 0.578 0.250
C 0.127 0.440 0.735
O 0.369 0.512 2.071
C 1.661 0.030 2.449
C 1.748 -1.456 2.302
C 2.653 -2.050 1.529
C -1.437 0.539 -1.173
C -0.505 0.755 -2.193
C -0.908 0.658 -3.515
N -2.158 0.382 -3.902
C -3.050 0.196 -2.926
C -2.746 0.266 -1.574
S 1.928 0.453 4.180
H -1.929 0.684 0.950
H 0.990 0.266 0.103
H 2.419 0.517 1.831
H 1.013 -2.029 2.855
H 2.695 -3.125 1.435
H 3.382 -1.471 0.978
H 0.520 1.014 -1.968
H -0.193 0.818 -4.311
H -4.062 -0.022 -3.243
H -3.518 0.095 -0.836
H 1.842 1.776 4.001

24
transition state, 107 kJ/mol above the reactant
C -0.685 0.332 0.320
C 0.152 1.333 0.778
O 0.357 1.551 2.021
C 1.691 0.246 2.706
C 1.059 -0.941 2.310
C 0.992 -1.267 0.984
C -0.941 0.074 -1.096
C -0.010 0.342 -2.105
C -0.341 0.074 -3.425
N -1.509 -0.444 -3.816
C -2.392 -0.712 -2.849
C -2.158 -0.479 -1.501
S 1.784 0.628 4.398
H -1.365 -0.109 1.035
H 0.755 1.884 0.046
H 2.450 0.678 2.071
H 0.415 -1.441 3.022
H 0.423 -2.120 0.643
H 1.681 -0.835 0.273
H 0.967 0.741 -1.872
H 0.373 0.279 -4.212
H -3.335 -1.132 -3.172
H -2.921 -0.714 -0.771
H 2.281 1.858 4.240

24
product, -66 kJ/mol relative to the reactant
C -0.499 0.077 0.381
C -0.358 1.572 0.599
O -1.084 2.231 1.296
C 2.089 0.092 2.822
C 1.032 -0.513 2.275
C 0.807 -0.621 0.800
C -0.863 -0.171 -1.060
C 0.049 0.007 -2.099
C -0.364 -0.217 -3.407
N -1.597 -0.603 -3.743
C -2.466 -0.767 -2.744
C -2.153 -0.560 -1.406
S 2.369 0.088 4.556
H -1.316 -0.260 1.021
H 0.482 2.040 0.049
H 2.858 0.540 2.205
H 0.273 -0.940 2.922
H 0.742 -1.669 0.497
H 1.654 -0.187 0.264
H 1.070 0.309 -1.909
H 0.331 -0.084 -4.226
H -3.462 -1.079 -3.026
H -2.906 -0.705 -0.644
H 3.036 1.245 4.609

Changing bonds at start, saddle and product (Å; atoms numbered as listed): O3–C4 1.43, 1.99, 4.12; C1–C6 4.77, 2.41, 1.54